Loss of acetone: 6 computed examples (gas phase, no zero-point energy; products apart; closed-shell steps only; from a machine-learned potential, ±0.7 kcal/mol)

barrier, reaction energy in kcal/mol
CC1=NN(C(C)(C)O)CN1 → CC(C)=O.CC1=[NH+]C[N-]N1: 44.6, 45.5
C=CC(C#N)OC(C)C → C/C=C/C#N.CC(C)=O: 45.1, -6.8
C=CC(C#N)OC(C)C → C/C=C\C#N.CC(C)=O: 44.4, -7.3
CC1=NN(C(C)(C)O)CN1 → CC(C)=O.CC1N=NCN1: 59.1, 19.9
C=CC(C(C)C)C(C)(C)O → C/C=C/C(C)C.CC(C)=O: 42.7, 5.7
CC1=NN(C(C)(C)O)CN1 → CC(C)=O.CC1=NNCN1: 47.3, 15.6